Computed reactions and barriers (electronic energies, gas phase; products apart; machine-learned potential)

reactant: C=C[C:1]1(C)C=C[C:2]1=C
product: C=C/[C:1](C)=C\C=[C:2]=C
bonds: broken C1–C2
barrier: 36.0 ± 0.3 kcal/mol
reaction energy: -2.0 ± 0.3 kcal/mol

reactant: C=C[C:1]1(C)C=C[C:2]1=C
product: C=C/[C:1](C)=C/C=[C:2]=C
bonds: broken C1–C2
barrier: 38.7 ± 0.3 kcal/mol
reaction energy: -2.6 ± 0.4 kcal/mol

reactant: CC1([CH:2]=[CH2:1])C(=[CH2:4])C=[CH:3]1
product: C[C@@]12C3=C[C@@H:3]1[C@@H:2]2[CH2:1][CH2:4]3
bonds: formed C1–C4, C2–C3
barrier: 61.1 ± 0.3 kcal/mol
reaction energy: 27.1 ± 0.3 kcal/mol

reactant: CC1(C=[CH2:1])C=C[C:2]1=[CH2:3]
product: C[C@]12C=C[C@@:2]1([CH3:3])[CH:1]=C2
bonds: broken C1–H4; formed C1–C2, C3–H4
barrier: 72.6 ± 2.0 kcal/mol
reaction energy: 9.8 ± 0.3 kcal/mol

reactant: C=CC1([CH3:1])C(=[CH2:3])C=[CH:2]1
product: C=C[C@]12C([CH3:3])=C[C@H:2]1[CH2:1]2
bonds: broken C1–H4; formed C1–C2, C3–H4
barrier: 81.2 ± 2.0 kcal/mol
reaction energy: 14.7 ± 0.3 kcal/mol


reactant: CO[CH:1]1[CH2:2]C(C)=C=[C:3](C)[O:4]1
product: CC(C#[C:3]C)=[CH2:2].CO[CH:1]=[O:4]
bonds: broken C1–C2, C3–O4
barrier: 32.1 ± 0.4 kcal/mol
reaction energy: -12.1 ± 0.4 kcal/mol

reactant: COC1OC(C)=[C:3]=[C:2](C)[CH2:1]1
product: CO[C@@H]1OC(C)=[C:3]2[C@@H:1]1[C@@H:2]2C
bonds: broken C1–H4; formed C1–C3, C2–H4
barrier: 68.0 ± 0.4 kcal/mol
reaction energy: 5.3 ± 0.4 kcal/mol


reactant: C[C@@H]1CO[C@@:2](C)([Br:3])/C1=[CH:1]\C
product: C[C@@H]1CO[C:2](C)=C1[C@@H:1](C)[Br:3]
bonds: broken C2–Br3; formed C1–Br3
barrier: 25.9 ± 0.7 kcal/mol
reaction energy: -2.1 ± 0.7 kcal/mol

reactant: C/C=C1/[C@H](C)C[O:1][C@:2]1(Br)[CH3:3]
product: C/C=C(/C(C)C[OH:1])[C:2](Br)=[CH2:3]
bonds: broken O1–C2, C3–H4; formed O1–H4
barrier: 77.8 ± 0.7 kcal/mol
reaction energy: 18.9 ± 0.7 kcal/mol

reactant: C/C=C1\[C@](C)(Br)[O:3][CH2:2][C@H:1]1C
product: C/C=C(\C(C)(Br)[OH:3])[C:1](C)=[CH2:2]
bonds: broken C1–H4, C2–O3; formed O3–H4
barrier: 86.1 ± 0.7 kcal/mol
reaction energy: 14.0 ± 0.7 kcal/mol

reactant: C[C@@H]1CO[C@@:2](C)([Br:3])/C1=C\[CH3:1]
product: C[C@@H]1CO[C@H:2](C)/C1=C\[CH2:1][Br:3]
bonds: broken C1–H4, C2–Br3; formed C1–Br3, C2–H4
barrier: 91.3 ± 0.8 kcal/mol
reaction energy: 6.2 ± 0.7 kcal/mol


reactant: CC1=C[C@@H:1]2C[C@H:2]1[CH:3]=[N:4]2
product: CC1=[CH:2]C[CH:1]=C1.[CH:3]#[N:4]
bonds: broken C1–N4, C2–C3
barrier: 29.1 ± 0.6 kcal/mol
reaction energy: 3.8 ± 0.6 kcal/mol


reactant: CCN=[C:1]=[C:2](O)C[SH:3]
product: CC/N=[CH:1]\[C:2]1(O)C[S:3]1
bonds: broken S3–H4; formed C1–H4, C2–S3
barrier: 34.9 ± 0.6 kcal/mol
reaction energy: -9.5 ± 0.6 kcal/mol

reactant: O[C:4](=C=[N:3][CH2:2][CH3:1])CS
product: O[CH:4](C#[N:3])CS.[CH2:1]=[CH2:2]
bonds: broken C1–H5, C2–N3; formed C4–H5
barrier: 36.9 ± 0.6 kcal/mol
reaction energy: -5.7 ± 0.6 kcal/mol

reactant: CCN=C=[C:1]([OH:2])[CH2:3]S
product: CCN=C=[C:1]=[O:2].S[CH3:3]
bonds: broken C1–C3, O2–H4; formed C3–H4
barrier: 100.2 ± 0.6 kcal/mol
reaction energy: 30.3 ± 0.6 kcal/mol


reactant: C[C@@H](O[CH:1]=[O:2])[C@@H]1C[NH:3]1
product: C[C@H]1O[C@H:1]([OH:2])[N:3]2C[C@@H]12
bonds: broken N3–H4; formed C1–N3, O2–H4
barrier: 47.3 ± 0.6 kcal/mol
reaction energy: 2.1 ± 0.6 kcal/mol

reactant: C([O:3][C@@H:2]([C@@H]1CN1)[CH3:1])=[O:4]
product: C(=[O:3])[OH:4].C1NC1[CH:2]=[CH2:1]
bonds: broken C1–H5, C2–O3; formed O4–H5
barrier: 52.7 ± 0.6 kcal/mol
reaction energy: 18.4 ± 0.6 kcal/mol

reactant: C[C@@H:1]([O:2]C=[O:3])[C@@H:4]1CN1
product: C(=[O:2])[OH:3].C/[CH:1]=[C:4]1/CN1
bonds: broken C1–O2, C4–H5; formed O3–H5
barrier: 63.6 ± 0.6 kcal/mol
reaction energy: 25.9 ± 0.6 kcal/mol

reactant: C[C@H]([C@@H]1CN1)[O:1][CH:2]=O
product: C[C@H]([C@@H]1CN1)[OH:1].[O+]#[C-:2]
bonds: broken O1–C2, C2–H3; formed O1–H3
barrier: 71.4 ± 0.6 kcal/mol
reaction energy: 10.0 ± 0.6 kcal/mol

reactant: C[C@H]([C@@H]1C[NH:3]1)[O:1][CH:2]=O
product: C[C@H]([C@@H]1C[N:3]1[CH:2]=O)[OH:1]
bonds: broken O1–C2, N3–H4; formed O1–H4, C2–N3
barrier: 84.6 ± 0.6 kcal/mol
reaction energy: 3.6 ± 0.6 kcal/mol

reactant: C[C@@H:1](OC=O)[C@@H:2]1C[NH:3]1
product: C/[C:1](OC=O)=[CH:2]/C[NH2:3]
bonds: broken C1–H4, C2–N3; formed N3–H4
barrier: 90.0 ± 0.6 kcal/mol
reaction energy: -9.1 ± 0.6 kcal/mol


reactant: C#CC(Br)=C=C1C[BH:1][CH:2]1[PH2:3]
product: C#CC(Br)=C=C(C[BH2:1])[CH:2]=[PH:3]
bonds: broken B1–C2, P3–H4; formed B1–H4
barrier: 10.5 ± 0.7 kcal/mol
reaction energy: 0.6 ± 0.7 kcal/mol


reactant: C=CCC([NH2:1])=[C:2]=C=CC
product: C=CCC(=[NH:1])[CH:2]=C=CC
bonds: broken N1–H3; formed C2–H3
barrier: 52.0 ± 0.6 kcal/mol
reaction energy: -11.0 ± 0.6 kcal/mol